Computed reactant, transition state and product (gas phase, electronic energies; ±0.6 kcal/mol)

NC1CNB1OC(=S)Cl → NC1CNB1Cl.O=C=S

Start (Å)
N -0.8 -1.6 0.0
C -0.7 -0.3 0.5
C 0.2 -0.2 1.8
N 1.2 0.6 1.2
B 0.5 0.6 -0.1
O 0.9 1.3 -1.2
C 0.4 1.2 -2.4
S 0.1 2.4 -3.4
Cl 0.2 -0.5 -2.9
H -1.1 -1.7 -0.9
H -1.6 -2.1 0.5
H -1.6 0.3 0.6
H -0.3 0.3 2.6
H 0.5 -1.2 2.1
H 2.0 1.0 1.6

Saddle point (Å), 19.2 kcal/mol above the start
N -1.3 -1.5 0.0
C -0.8 -0.2 0.6
C 0.4 -0.5 1.6
N 1.3 0.4 0.9
B 0.4 0.5 -0.2
O 0.3 1.8 -1.0
C 0.5 1.7 -2.2
S 0.6 2.4 -3.6
Cl 0.9 -0.4 -2.0
H -1.7 -1.3 -0.9
H -2.1 -1.8 0.6
H -1.5 0.5 1.0
H 0.1 -0.1 2.6
H 0.6 -1.5 1.7
H 2.3 0.5 1.1

Product (Å), -23.4 kcal/mol from the start
N -1.3 -1.9 0.3
C -0.6 -0.6 0.4
C 0.3 -0.5 1.6
N 1.5 -0.3 0.7
B 0.7 -0.4 -0.5
O -0.1 2.7 -0.8
C 0.1 3.0 -1.9
S 0.4 3.4 -3.3
Cl 1.1 -0.3 -2.2
H -1.6 -2.0 -0.7
H -2.2 -1.9 0.8
H -1.3 0.3 0.4
H 0.2 0.4 2.3
H 0.4 -1.4 2.2
H 2.4 -0.2 0.9

Changing bonds at start, saddle and product (Å; atoms numbered as listed): B5–O6 1.39, 1.56, 3.16; C7–Cl9 1.75, 2.19, 3.49; B5–Cl9 3.05, 2.08, 1.76